Substituent effects on [R]C1=CC1 with methanethiolate, calculated (gas phase, electronic energies; relative to the pair in contact; lowest routes found; machine-learned potential, ±0.6 kcal/mol)

R = allyl: C=CCC1=CC1.C[S-] → [CH-]=C(CC=C)CSC

| R | barrier (kcal/mol) | reaction energy (kcal/mol) |
|---|---|---|
| cyanomethyl | 24.7 | -9.5 |
| vinyl | 25.4 | -9.5 |
| allyl | 28.9 | -2.8 |
| methoxycarbonyl | 30.3 | -14.1 |
| dihydroxyboryl | 30.6 | 1.6 |
| aminomethyl | 31.9 | -1.0 |